Computed reactions, easiest found (electronic energies, gas phase; relative to separate molecules; products in contact; closed-shell steps only; from a machine-learned potential)

Reactant: C/C(Cl)=C(/C)Br.C=C(ON)OP
Product: C=C(Br)[C@](C)(Cl)[C@](C)(ON)OP
Barrier: 176 ± 4 kJ/mol
Reaction energy: -77 ± 4 kJ/mol

Reactant: [NH+]#CN(C[N+](=O)[O-])[B-](F)(F)F
Product: C=[N+](C(=N)ON=O)[B-](F)(F)F
Barrier: 114 ± 3 kJ/mol
Reaction energy: -27 ± 3 kJ/mol

Reactant: [NH+]#CN(C[N+](=O)[O-])[B-](F)(F)F
Product: [NH+]#CN(CON=O)[B-](F)(F)F
Barrier: 267 ± 3 kJ/mol
Reaction energy: -7 ± 3 kJ/mol

Reactant: [NH+]#CN(C[N+](=O)[O-])[B-](F)(F)F
Product: [NH+]#CN(/C=[N+](\[O-])O)[B-](F)(F)F
Barrier: 271 ± 3 kJ/mol
Reaction energy: 44 ± 3 kJ/mol

Reactant: C/C(Cl)=C(/C)Cl.C=C1PC1=N
Product: C[C@]1(Cl)CC2=[PH]=C2N[C@]1(C)Cl
Barrier: 132 ± 3 kJ/mol
Reaction energy: -154 ± 3 kJ/mol

Reactant: C/C(N)=N/O.OCC(Cl)=C=S
Product: CC(N)=[N+]=O.OC/C(Cl)=C/[S-]
Barrier: 143 ± 9 kJ/mol
Reaction energy: 63 ± 9 kJ/mol

Reactant: C/C(N)=N/O.OCC(Cl)=C=S
Product: C[C@](N)(N=O)C(=S)[C@@H](Cl)CO
Barrier: 145 ± 3 kJ/mol
Reaction energy: -20 ± 3 kJ/mol

Reactant: C/C(N)=N/O.OCC(Cl)=C=S
Product: CC(=N)N(O)C(=S)C(Cl)CO
Barrier: 201 ± 3 kJ/mol
Reaction energy: -113 ± 3 kJ/mol